Isomers, calculated energies in kJ/mol (gas phase, no zero-point energy; best shapes found; ±2 kJ/mol)

CC(CCCl)CN(C)C=O < C[C@@H]1C[C@@H](Cl)[C@@H](O)N(C)C1 < CNC[C@H](C)C[C@@H](Cl)C=O
0, 10, 81

---

[O-][N+]1=C(Br)C=NC1 < C=NC(Br)C#[N+][O-] < C=N/C=C(/Br)N=O < BrC1=NON2CC12 < C#[N+][CH-]C(Br)N=O
0, 101, 112, 172, 237

---

NCB(O)O < C[NH2+]B([O-])O < O[B-]1([OH2+])CN1
0, 26, 241

---

COc1ccc(CN)cc1 < CO[C@H]1C=C[C@]2(C=C1)CN2 < COC1=CC=C2CNC2C1
0, 195, 196